Calculated relative energies of isomers, kcal/mol (gas phase, electronic energies; best shapes found; ±0.6 kcal/mol)

COC(C)(Br)C(C)=O < C[C@](O)(Br)[C@@]1(C)CO1 < C=C(Br)C(C)(O)OC < CO[C@]1(C)O[C@@]1(C)Br
0.0, 13.8, 14.5, 19.9

---

C#C[C@H]1NC(=O)[C@H]1F < C#C[C@H]1N=C(O)[C@H]1F < C=C1[C@@H]2[C@H](F)C(=O)N12 < C#C[C@@H]1[C@H](F)N1C=O < C#CC(N)C(F)=C=O < F/C=C1/NC=C=CO1
0.0, 14.1, 14.3, 16.4, 25.5, 40.0

---

C=CC[C@H]1C(=O)N[C@@H]1CCl < C[C@@H]1C[C@H]2C(=O)N1[C@@H]2CCl ≈ C=CC[C@H]1C(O)=N[C@@H]1CCl
0.0, 15.3, 15.3

---

CCC(Cc1ccc(C#N)cc1)N=C=O < CC[C@H]1NC(=O)[C@@H]1c1ccc(C#N)cc1 < CCC(=N)C(C=O)c1ccc(C#N)cc1 < CC[C@@H]1[C@@H](c2ccc(C#N)cc2)N1C=O
0.0, 8.1, 19.6, 29.9

---

CC(C)C(Cl)C(=N)F < CC(C)C/C(F)=N/Cl < CC(C)/C=C(/F)NCl
0.0, 22.2, 37.2

---

CC1=COC(Cl)N1C < CC1=C(Cl)OCN1C < C=C1[C-](Cl)OC[NH+]1C
0.0, 11.5, 69.9

---

C=CC(C)(CC=N)C(=O)O < C=CC1(C)CCNOC1=O < C=CC1(C)CC[NH+]([O-])C1=O
0.0, 34.9, 56.8

---

O=C1NC(COC(F)(F)F)C(=O)O1 < O=C(O)[C@@H]1NC(=O)[C@H]1OC(F)(F)F < O=C(O)[C@@H]1N=C(O)[C@H]1OC(F)(F)F < NC(C(=O)O)C(=C=O)OC(F)(F)F < O=C1O[C@@]2(O)N[C@@H]1[C@@H]2OC(F)(F)F
0.0, 20.7, 35.1, 42.3, 48.0

---

CCC(C)C/C(Cl)=C\C#N < CC/N=C1\C=C(Cl)CC1C < C=C(C)/C(Cl)=C\C=N/CC < C=CC/C(Cl)=C\C=N/CC < CCN=C=C[C@]1(Cl)C[C@H]1C
0.0, 1.8, 24.6, 28.4, 38.9

---

C=C1CSC(C)C=P1 < C=C[C@H]1P[C@]1(C)C=S < C=C(C=S)P/C=C/C < C[C@H]1C[C@@]2(C=S)P[C@@H]12 < C[C@H]1SC=C2C[C@@H]1P2 < C=C=CSC(C)C=P
0.0, 15.3, 17.4, 19.2, 34.9, 36.5